[1,4] hydrogen shift: 10 computed examples (gas phase, no zero-point energy; closed-shell steps only; from a machine-learned potential)

(reaction energy, barrier; kcal/mol)
- C=C=C(SC)C(C)[SiH2]N → C=C[C-]([S+]=C)C(C)[SiH2]N: +20 ± 1, 41 ± 1
- C/C(N=S)=N/CC(C)C → C=C(N=[SH+])[N-]CC(C)C: +35 ± 2, 48 ± 2
- C=C1NCC(=O)C1(N)Cl → CC1=[NH+]C=C([O-])C1(N)Cl: +13 ± 1, 74 ± 1
- C/C=C(/OC)SS → CCC(OC)=S=S: -2 ± 1, 31 ± 1
- OP1COC=C1S → OP1=COCC=1S: +43 ± 1, 98 ± 2
- BOC(=C=CC)CC → B=[O+][C-](/C=C\C)CC: +43 ± 2, 53 ± 1
- CC1C=CPN1 → CC1CC=[PH]=N1: +41 ± 1, 85 ± 1
- CNCC1(S)CCCC1=N → CNCC1([S-])CCCC1=[NH2+]: +17 ± 1, 20 ± 1
- CSC1(NC#N)CC=CN1 → CSC1(N=C=[N-])CCC=[NH+]1: +19 ± 1, 39 ± 1
- C=NC1(C)C[NH2+][B-]1(C)CCl → C=[NH+]C1(C)CN[B-]1(C)CCl: +22 ± 1, 28 ± 1